Addition, calculated reaction energy (gas phase, no zero-point energy; relative to separate molecules; ±0.5 kcal/mol)

reaction energy in kcal/mol
CC(S)=C=O.NN>>C/C(S)=C(\[O-])[NH2+]N  -8.2
CO.O=C=CCCC(=O)O>>COC(=O)CCCC(=O)O  -42.9
C#CCC=C=O.c1c[nH]cn1>>C=C(CC=C=O)C1C=NC=N1  -22.0
C=P.CC=C=O>>C=PC(C)C=O  -28.0
COCC(C)=C=O.Cl>>COCC(C)C(=O)Cl  -29.1
CSC(C)=C=O.[SiH4]>>CSC(C)([SiH3])C=O  -29.8